Easiest reactions found, calculated (gas phase, electronic energies; reactants and products apart; machine-learned potential, ±3 kJ/mol)

Start: CB1CCNP1OCBr

| product | reaction energy (kJ/mol) | barrier (kJ/mol) |
|---|---|---|
| C[BH-]1CC=[NH+]P1OCBr | 67 | 171 |
| C[B-]1=CC[NH2+]P1OCBr | 107 | 221 |
| C=NP(OCBr)B(C)C | 69 | 271 |
| CB1CCN=P1.OCBr | 175 | 272 |

Start: C=CCSCBr.COC(F)=S

| product | reaction energy (kJ/mol) | barrier (kJ/mol) |
|---|---|---|
| COC(F)(S)C/C=C/SCBr | -46 | 154 |
| COC(F)(S)C/C=C\SCBr | -42 | 162 |
| COCC(CSCBr)C(F)=S | -32 | 211 |
| CCC(CSCBr)OC(F)=S | -106 | 312 |